Calculated reactions, lowest barriers found (gas phase, no zero-point energy; products apart; closed-shell steps only; machine-learned potential, ±0.7 kcal/mol)

reaction, reaction energy, barrier (kcal/mol)
C=CC(O)(NNC)C(C)C>>C=C/C(=N/NC)C(C)C.O,4.4,54.6
C=CC(O)(NNC)C(C)C>>C=C=C(NNC)C(C)C.O,25.8,57.5
C=CC(O)(NNC)C(C)C>>C=CNC.CC(C)C(=N)O,-18.6,63.4
C=CC(O)(NNC)C(C)C>>C=CC(=O)C(C)C.CNN,9.5,70.9
C=CC(O)(NNC)C(C)C>>CNNC(=O)C(C)C(C)C,-30.2,74.0